Computed reactions and their energies (gas phase, electronic energies; reactants and products apart; closed-shell steps only; ±0.6 kcal/mol)

Start: C=CC(N/C=C/Br)C(C)=O

| product | reaction energy (kcal/mol) |
|---|---|
| CC(=O)/C=C/CC(Br)C=N | -10.9 |
| C=CC(/N=C/CBr)C(C)=O | -1.3 |

* * *

Start: CCC/C=C/C(N)NC

| product | reaction energy (kcal/mol) |
|---|---|
| CCC/C=C/C=N.CN | 12.3 |
| CCC/C=C/C=N\C.N | 8.4 |

* * *

Start: C=C[C@@H](N/C=C/Br)[C@H]1CO1

| product | reaction energy (kcal/mol) |
|---|---|
| N=C[C@@H](Br)C/C=C/[C@H]1CO1 | -11.5 |
| C[C@@H]1[C@H]([C@H]2CO2)N=C[C@@H]1Br | -25.4 |

* * *

Start: C1=[S+]N[B-]23CC12O3

| product | reaction energy (kcal/mol) |
|---|---|
| C=C=CSNB=O | -46.3 |
| N=BCC(=O)C=S | -40.0 |

* * *

Start: N/C(=C\O)C(=O)CCl

| product | reaction energy (kcal/mol) |
|---|---|
| [NH3+]/C(C=O)=C(/[O-])CCl | 14.4 |
| NC1=C(CCl)OC1O | 29.6 |
| NC(=C\O)/C(O)=C\Cl | 15.0 |
| N[C@@H]1/C(=C/Cl)O[C@@H]1O | 21.9 |
| N=C(C=O)C(=O)CCl.[H][H] | 36.1 |

* * *

Start: C=C1CC1(C)F.N#CN(Br)CF

| product | reaction energy (kcal/mol) |
|---|---|
| CC1(F)C=C1CC(=N)N(Br)CF | -18.8 |